Easiest reactions found, calculated (gas phase, electronic energies; reactants and products apart; closed-shell steps only)

Start: CCSCC(O)Cl
* CCSCC=O.Cl, barrier 37 ± 1 kcal/mol; ΔE = 11 ± 1 kcal/mol  (loss of hydrogen chloride)
* CCS/C=C/O.Cl, barrier 45 ± 1 kcal/mol; ΔE = 19 ± 1 kcal/mol  (loss of hydrogen chloride)
* CCS/C=C\Cl.O, barrier 75 ± 1 kcal/mol; ΔE = 16 ± 1 kcal/mol  (loss of water)
* CCOC(Cl)CS, barrier 81 ± 1 kcal/mol; ΔE = 7 ± 1 kcal/mol
* CCSC(Cl)CO, barrier 86 ± 1 kcal/mol; ΔE = 4 ± 1 kcal/mol
* C=C(O)Cl.CCS, barrier 87 ± 1 kcal/mol; ΔE = 24 ± 1 kcal/mol
* CCSC.O=CCl, barrier 89 ± 1 kcal/mol; ΔE = 13 ± 1 kcal/mol

Start: CC1C(=N)ON2NN1O2
* CC(C(N)=O)N1N=NO1, barrier 17 ± 1 kcal/mol; ΔE = -62 ± 1 kcal/mol
* CC(C(=N)O)N1N=NO1, barrier 20 ± 1 kcal/mol; ΔE = -50 ± 1 kcal/mol
* CC1C(=N)ON=[NH+]N1[O-], barrier 27 ± 2 kcal/mol; ΔE = -19 ± 1 kcal/mol  (ring opening)
* CC(N=N)C(=N)ON=O, barrier 28 ± 2 kcal/mol; ΔE = -54 ± 1 kcal/mol

Start: C=C1NOCSC1=C
* C=C(SC=O)C(C)=N, barrier 31 ± 1 kcal/mol; ΔE = -47 ± 1 kcal/mol
* C=C1SCON=C1C, barrier 52 ± 1 kcal/mol; ΔE = -16 ± 1 kcal/mol  ([1,3] hydrogen shift)

Start: CC[C@@H]1O[C@@H](Cl)[C@H]1C
* CC[C@H](Cl)[C@H](C)C=O, barrier 59 ± 1 kcal/mol; ΔE = -13 ± 1 kcal/mol

Start: CSCC(S)(CN)C(O)O
* CSCC(S)(C=O)CN.O, barrier 48 ± 1 kcal/mol; ΔE = 12 ± 1 kcal/mol  (loss of water)
* CS/C=C(/CN)C(O)O.S, barrier 69 ± 2 kcal/mol; ΔE = 24 ± 1 kcal/mol  (loss of hydrogen sulfide)
* CSC/C(=C/N)C(O)O.S, barrier 73 ± 1 kcal/mol; ΔE = 16 ± 1 kcal/mol  (loss of hydrogen sulfide)
* CSC.NCC(=S)C(O)O, barrier 73 ± 1 kcal/mol; ΔE = 23 ± 1 kcal/mol
* CSCC(N)(CS)C(O)O, barrier 84 ± 1 kcal/mol; ΔE = -4 ± 1 kcal/mol

Start: C1C[SiH2]CO1.C=C1NC1OC
* C=C[C@@H](N[Si@@H]1CCOC1)OC, barrier 37 ± 1 kcal/mol; ΔE = -66 ± 1 kcal/mol
* C=C[C@@H](N[Si@H]1CCOC1)OC, barrier 39 ± 1 kcal/mol; ΔE = -67 ± 1 kcal/mol
* CO[C@@H]1N[C@@H]1C[Si@H]1CCOC1, barrier 49 ± 1 kcal/mol; ΔE = -42 ± 1 kcal/mol  (addition)
* CO[C@@H]1N[C@@H]1C[Si@@H]1CCOC1, barrier 49 ± 1 kcal/mol; ΔE = -43 ± 1 kcal/mol  (addition)